Easiest reactions found, calculated (gas phase, no zero-point energy; products apart; closed-shell steps only; machine-learned potential)

From OCOCS
* C=S.OCO, activation energy 177 ± 1 kJ/mol; reaction energy +76 ± 1 kJ/mol
* C=O.C=O.S, activation energy 191 ± 2 kJ/mol; reaction energy +138 ± 2 kJ/mol
* C=O.OCS, activation energy 211 ± 1 kJ/mol; reaction energy +70 ± 2 kJ/mol


From NC[C@H]1[C@H]2[C@@H](C(N)=O)[C@@H]12
* N=C(O)[C@@H]1[C@@H]2[C@H](CN)[C@H]12, activation energy 195 ± 3 kJ/mol; reaction energy +52 ± 3 kJ/mol
* NC[C@@H]1[C@@H]2/C(=C(/N)O)[C@H]12, activation energy 292 ± 3 kJ/mol; reaction energy +131 ± 3 kJ/mol
* N.NC[C@@H]1[C@@H]2C(=C=O)[C@H]12, activation energy 330 ± 3 kJ/mol; reaction energy +212 ± 3 kJ/mol


From c1coc([C@H]2[C@H]3C[C@H]32)c1
* C1=CO/C(=C/C2C=C2)C1, activation energy 253 ± 2 kJ/mol; reaction energy +100 ± 2 kJ/mol
* C1=CO/C(=C\C2C=C2)C1, activation energy 382 ± 2 kJ/mol; reaction energy +100 ± 2 kJ/mol


From C=C1NC(CC)=C1F
* C=C=C(F)C(=N)CC, activation energy 143 ± 2 kJ/mol; reaction energy -27 ± 2 kJ/mol
* CCC1=C(F)C(C)=N1, activation energy 294 ± 2 kJ/mol; reaction energy +75 ± 2 kJ/mol
* C=C1N2[C@H](CC)[C@@]12F, activation energy 309 ± 9 kJ/mol; reaction energy +89 ± 2 kJ/mol
* CC1=C(F)C2(CC2)N1, activation energy 349 ± 3 kJ/mol; reaction energy +38 ± 2 kJ/mol


From O=CP(Cl)#[N+][S-]
* O=C/[N+]([S-])=P/Cl, activation energy 66 ± 9 kJ/mol; reaction energy -75 ± 9 kJ/mol
* O=C/[N+]([S-])=P\Cl, activation energy 100 ± 9 kJ/mol; reaction energy -52 ± 9 kJ/mol
* Cl.P#[N+][S-].[C-]#[O+], activation energy 108 ± 9 kJ/mol; reaction energy -31 ± 9 kJ/mol


From CC(C)[C@H]1CN(O)[C@@H]1C
* C/C=N\O.C=CC(C)C, activation energy 232 ± 9 kJ/mol; reaction energy +42 ± 3 kJ/mol
* C=CC(CNO)C(C)C, activation energy 302 ± 3 kJ/mol; reaction energy +12 ± 3 kJ/mol